Computed reactions, easiest found (electronic energies, gas phase; products apart; closed-shell steps only; machine-learned potential)

{
  "reactant": "C=C1CCNC(=C)C1=S",
  "reactions_ev": [
    {
      "product": "C=C1CCN=C(C)C1=S",
      "barrier": 2.56,
      "reaction_energy": -0.33,
      "error": 0.03,
      "type": "[1,3] hydrogen shift"
    },
    {
      "product": "C=CC(=C)C(=S)C(C)=N",
      "barrier": 3.08,
      "reaction_energy": 0.45,
      "error": 0.03
    },
    {
      "product": "C=C1CC[N-]C(=C)C1=[SH+]",
      "barrier": 3.79,
      "reaction_energy": 1.82,
      "error": 0.11,
      "type": "[1,4] hydrogen shift"
    },
    {
      "product": "C=NC(=C)C(=S)C(=C)C",
      "barrier": 4.79,
      "reaction_energy": 0.77,
      "error": 0.03
    }
  ]
}


{
  "reactant": "C=C(C)OC(=S)OC(N)F",
  "reactions_ev": [
    {
      "product": "C=C(C)OC(=O)S.N=CF",
      "barrier": 0.9,
      "reaction_energy": 0.34,
      "error": 0.03
    },
    {
      "product": "C=C(C)OC(F)=S.NC=O",
      "barrier": 2.0,
      "reaction_energy": 0.27,
      "error": 0.03
    },
    {
      "product": "C#CC.NC(F)OC(=O)S",
      "barrier": 2.13,
      "reaction_energy": 0.88,
      "error": 0.03
    },
    {
      "product": "C=C=C.NC(F)OC(=O)S",
      "barrier": 2.25,
      "reaction_energy": 0.94,
      "error": 0.03
    }
  ]
}


{
  "reactant": "C=C(O)/C=C(/CCC)OC",
  "reactions_ev": [
    {
      "product": "CCCC(=O)/C=C(/O)CC",
      "barrier": 2.45,
      "reaction_energy": -1.0,
      "error": 0.02,
      "type": "[1,5] shift of a group"
    },
    {
      "product": "CCC[C@@H](OC)[C@H]1CC1=O",
      "barrier": 3.18,
      "reaction_energy": 0.87,
      "error": 0.02
    },
    {
      "product": "C#C/C=C(/CCC)OC.O",
      "barrier": 3.71,
      "reaction_energy": 1.39,
      "error": 0.02,
      "type": "loss of water"
    },
    {
      "product": "CO[C@@H]1C=C(O)C[C@@H](C)C1",
      "barrier": 3.84,
      "reaction_energy": -0.68,
      "error": 0.09
    },
    {
      "product": "C=C=C=C(CCC)OC.O",
      "barrier": 3.88,
      "reaction_energy": 1.6,
      "error": 0.02,
      "type": "loss of water"
    }
  ]
}